Isomers by computed energy, eV (electronic energies, gas phase; best shapes found; from a machine-learned potential)

| isomer | energy |
|---|---|
| C/C(=N\C=C=S)NC=O | 0.00 |
| C/C(=N\C=O)C(=S)C=N | 0.17 ± 0.03 |
| CC1(NC=O)N=CC1=S | 0.29 ± 0.03 |
| CC1(/N=C/O)N=CC1=S | 0.61 ± 0.03 |
| CC1(NC#[O+])NC=C1[S-] | 1.99 ± 0.09 |

| isomer | energy |
|---|---|
| O=C(CCl)CCO | 0.00 |
| OC1(Cl)CCOC1 | 0.11 ± 0.02 |
| O=CC(Cl)CCO | 0.24 ± 0.02 |
| OC/C=C(\Cl)CO | 0.68 ± 0.02 |
| OCCC1(Cl)CO1 | 1.03 ± 0.02 |

| isomer | energy |
|---|---|
| CN1COC2=C1CC[SiH2]O2 | 0.00 |
| CN(C=O)C1(C=O)CC[SiH2]1 | 0.68 ± 0.03 |
| CN1COC(=O)C12CC[SiH2]2 | 0.72 ± 0.03 |
| C=NCO/C(O)=C1/CC[SiH2]1 | 2.08 ± 0.03 |

| isomer | energy |
|---|---|
| CCC1(OC)CCC1=O | 0.00 |
| CCC(CC=C=O)OC | 0.08 ± 0.02 |
| C=C/C(O)=C(\CC)OC | 0.16 ± 0.02 |
| CCC1(OC)CC=C1O | 0.55 ± 0.02 |

| isomer | energy |
|---|---|
| COC(F)NOC=O | 0.00 |
| CONC(F)OC=O | 0.10 ± 0.02 |
| CO[C@@H]1ON[C@@H](F)O1 | 0.28 ± 0.02 |

| isomer | energy |
|---|---|
| CC#CC#CC(C)=S | 0.00 |
| C=C(S)C#CC#CC | 0.19 ± 0.02 |
| C=C1S/C1=C/C#CC | 0.28 ± 0.02 |
| C=C=C=C=CC(=C)S | 0.53 ± 0.02 |
| CC=C=C=C1C=C1S | 1.65 ± 0.02 |
| CC1=C=C=C=C(S)C1 | 2.64 ± 0.03 |

| isomer | energy |
|---|---|
| CC(=O)/C(C)=C(\N)CN | 0.00 |
| C/C(O)=C(\C)C(=N)CN | 0.23 ± 0.03 |
| CC(=O)C(C)C(=N)CN | 0.26 ± 0.03 |

| isomer | energy |
|---|---|
| C=CC([O-])(CC#N)CCOC | 0.00 |
| C=C[C@@H](C#N)[C@@H]([O-])CCOC | 0.04 ± 0.03 |
| [CH2-]C(CC#N)C(=O)CCOC | 0.79 ± 0.03 |

| isomer | energy |
|---|---|
| CN1COC(F)(Cl)CN1S | 0.00 |
| C[NH+]1COC(F)(Cl)CN1[S-] | 0.99 ± 0.03 |
| CN(CO)N(S)/C=C(\F)Cl | 1.12 ± 0.03 |
| C[NH+]1COC(F)(Cl)[CH-]N1S | 2.77 ± 0.03 |

| isomer | energy |
|---|---|
| C=CNC(N)=O | 0.00 |
| NCCN=C=O | 0.38 ± 0.02 |
| N=C(O)/C=C/N | 0.53 ± 0.02 |
| NCC1NC1=O | 1.85 ± 0.02 |
| N=C1OC1CN | 2.09 ± 0.02 |
| NCC1N=C1O | 2.25 ± 0.02 |